Hydrogen transfer between molecules: 10 computed examples (gas phase, no zero-point energy; relative to the pair in contact; products in contact; machine-learned potential, ±0.8 kcal/mol)

(reaction energy; kcal/mol)
COS(=O)(=O)OCc1cccs1.[OH-]>>COS(=O)(=O)OCc1[c-]ccs1.O  4.3
COS(=O)(=O)OCCCO.O=[N+]=O>>COS(=O)(=O)OCCC=[OH+].O=[NH+][O-]  -40.6
COS(=O)(=O)OCC(C)C.[NH2-]>>N.[CH2-]OS(=O)(=O)OCC(C)C  -2.5
COS(=O)(=O)OCN.[OH-]>>O.[CH2-]OS(=O)(=O)OCN  0.7
COS(=O)(=O)OCS(C)=O.[OH-]>>COS(=O)(=O)O/C=S(\C)[O-].O  -10.0
COS(=O)(=O)OCC1CO1.C[O-]>>CO.COS(=O)(=O)OC[C-]1CO1  10.3
COS(=O)(=O)OCc1cccs1.[OH-]>>COS(=O)(=O)OCc1c[c-]cs1.O  8.5
COS(=O)(=O)OCS(C)=O.[OH-]>>COS(=O)(=O)O/C=S(/C)[O-].O  -5.6
COS(=O)(=O)OC.[OH-]>>O.[CH2-]OS(=O)(=O)OC  9.4
COS(=O)(=O)OCNC(C)=O.[C-]#N>>C#N.COS(=O)(=O)OC/N=C(/C)[O-]  2.9